Easiest reactions found, calculated (gas phase, electronic energies; relative to separate molecules; from a machine-learned potential)

**Cl.N#CCc1ccco1**

| product | barrier (kJ/mol) | reaction energy (kJ/mol) | kind |
|---|---|---|---|
| N#CCC1(Cl)C=CCO1 | 121 ± 3 | -6 ± 3 | addition |
| N#CC[C@@H]1C=C[C@@H](Cl)O1 | 134 ± 3 | -5 ± 3 | addition |
| N#CC[C@@H]1OC=C[C@H]1Cl | 150 ± 3 | -3 ± 3 | addition |
| N#CCC1(Cl)CC=CO1 | 150 ± 3 | -10 ± 3 | addition |
| N#CCC1=CCC(Cl)O1 | 163 ± 3 | -9 ± 3 | addition |

**N#CC=O.[SiH4]**

| product | barrier (kJ/mol) | reaction energy (kJ/mol) | kind |
|---|---|---|---|
| N#CCO[SiH3] | 151 ± 1 | -196 ± 1 | addition |
| [SiH3]OC1C=N1 | 176 ± 8 | -50 ± 1 |  |
| O=C/C=N/[SiH3] | 209 ± 2 | -111 ± 1 | addition |
| N=C=CO[SiH3] | 222 ± 1 | -79 ± 1 | addition |

**C=C1CNCC(N)(CC)O1**

| product | barrier (kJ/mol) | reaction energy (kJ/mol) | kind |
|---|---|---|---|
| CCC(=N)CNCC(C)=O | 180 ± 3 | -3 ± 3 |  |
| C/C=C(\N)CNCC(C)=O | 182 ± 3 | 5 ± 3 |  |
| C=C(O)CNCC(=N)CC | 189 ± 3 | 31 ± 3 |  |
| CC/C(N)=C\NCC(C)=O | 225 ± 3 | 14 ± 3 |  |
| C#CCNCC(N)(O)CC | 367 ± 3 | 115 ± 3 |  |
| C=C=CNCC(N)(O)CC | 383 ± 3 | 104 ± 3 |  |
| C=C(CNC)O/C(N)=C\C | 414 ± 3 | 95 ± 3 |  |
| C=C(CNC)OC(=N)CC | 431 ± 3 | 56 ± 3 |  |